Isomers by computed energy, kJ/mol (electronic energies, gas phase; best shapes found; machine-learned potential, ±3 kJ/mol)

isomer,energy
CC(=O)NCC(N)(C#N)OC(F)(F)F,0
C[C@]1(O)NC[C@@](C#N)(OC(F)(F)F)N1,54
CC(=O)N1CC(N)(OC(F)(F)F)C1=N,65
C/C(O)=N\CC(N)(C#N)OC(F)(F)F,67

isomer,energy
CN/N=C/NC(C)=O,0
C=NNCNC(C)=O,16
C/N=N/CNC(C)=O,18
C/N=N/C/N=C(\C)O,74
C/N=N/COC(C)=N,83
C=C(O)NC/N=N/C,116
C/N=[NH+]/C/N=C(/C)[O-],191

isomer,energy
NCC(Br)(SC=O)C(=O)CF,0
O=C(CF)C1(Br)CNOCS1,145
O/C(CF)=C(/Br)CNOC=S,192
C=NOCS/C(Br)=C(/O)CF,207

isomer,energy
CC(=O)OCC(N)(C#N)CCl,0
C[C@]1(O)OC[C@](N)(C#N)[C@@H]1Cl,31
CC(=O)[C@H](Cl)[C@](N)(C#N)CO,58
C=C(O)OCC(N)(C#N)CCl,116